Lowest calculated barriers found (gas phase, electronic energies; products apart; closed-shell steps only)

# C=CC(=C)/C=N/NCC
  CCN/N=C/C1=CCC1   Ea = 43.3 ± 0.6 kcal/mol, ΔE 7.2 ± 0.6 kcal/mol
  C=C.C=CC(=C)CN=N   Ea = 60.2 ± 0.7 kcal/mol, ΔE 29.7 ± 0.6 kcal/mol
# CC/C(C)=C(\C)Br
  Br.C=C=C(C)CC   Ea = 61.1 ± 0.5 kcal/mol, ΔE 32.1 ± 0.5 kcal/mol
  C.C=C(C)C(=C)Br   Ea = 79.6 ± 2.1 kcal/mol, ΔE 20.0 ± 0.5 kcal/mol
  C=C(Br)C(=C)CC.[H][H]   Ea = 90.4 ± 0.5 kcal/mol, ΔE 37.0 ± 0.5 kcal/mol
# F[C@H]1OC=CC[C@@H]1Cl
  F[C@@H]1CC=CO[C@H]1Cl   Ea = 55.0 ± 0.6 kcal/mol, ΔE 4.0 ± 0.6 kcal/mol
  Cl.FC1C=CC=CO1   Ea = 60.6 ± 0.6 kcal/mol, ΔE 14.2 ± 0.6 kcal/mol
  ClC1=COC=CC1.F   Ea = 62.8 ± 0.6 kcal/mol, ΔE 17.0 ± 0.6 kcal/mol
  O=CCC/C(Cl)=C/F   Ea = 84.5 ± 0.6 kcal/mol, ΔE 13.1 ± 0.6 kcal/mol
  O/C=C\C/C(Cl)=C/F   Ea = 87.5 ± 0.6 kcal/mol, ΔE 21.9 ± 0.6 kcal/mol
  O=C/C=C\C(Cl)CF   Ea = 96.5 ± 0.6 kcal/mol, ΔE 13.5 ± 0.6 kcal/mol